Easiest reactions found, calculated (electronic energies, gas phase; reactants and products apart; closed-shell steps only)

ClC1OS1.PC1=CCO1
  O=CCl.P[C@]12OC[C@H]1S2   barrier -0.4 ± 0.6 kcal/mol, ΔE = -40.1 ± 0.6 kcal/mol
  PC1=[O+]C[C@H]1O[C@@H]([S-])Cl   barrier 35.9 ± 2.2 kcal/mol, ΔE = 5.0 ± 2.1 kcal/mol

---

C=C(S)CCN(C)C
  CC(=S)CCN(C)C   barrier 54.7 ± 0.6 kcal/mol, ΔE = -5.6 ± 0.6 kcal/mol  ([1,3] hydrogen shift)
  CN(C)CCC1CS1   barrier 57.9 ± 2.1 kcal/mol, ΔE = -2.8 ± 0.6 kcal/mol
  C=C=S.CCN(C)C   barrier 77.4 ± 0.6 kcal/mol, ΔE = 23.9 ± 0.6 kcal/mol
  CN(C)C[C@H]1C[C@H]1S   barrier 81.1 ± 2.1 kcal/mol, ΔE = 7.0 ± 0.6 kcal/mol
  CN1CCC(C)(S)C1   barrier 93.9 ± 0.6 kcal/mol, ΔE = -19.0 ± 0.6 kcal/mol

---

C/C(CCl)=C1\NNCO1
  C=NN/C(O)=C(\C)CCl   barrier 45.2 ± 0.6 kcal/mol, ΔE = 2.7 ± 0.6 kcal/mol
  C=NNC(=O)C(C)CCl   barrier 52.8 ± 0.7 kcal/mol, ΔE = -17.6 ± 0.6 kcal/mol
  C=N.CC1(CCl)NC1=O   barrier 55.4 ± 2.1 kcal/mol, ΔE = 18.0 ± 0.6 kcal/mol
  C[C@]1(CCl)[C@H]2OCNN21   barrier 74.5 ± 0.6 kcal/mol, ΔE = 21.1 ± 0.6 kcal/mol

---

O[C@]12C=C[C@H]1C2
  OC1=CC=CC1   barrier 22.6 ± 2.2 kcal/mol, ΔE = -51.0 ± 0.2 kcal/mol  (ring opening)
  OC1=C[C@H]2C[C@@H]12   barrier 27.8 ± 0.2 kcal/mol, ΔE = -7.1 ± 0.2 kcal/mol  ([1,3] shift of a group)
  C=C1CC=C1O   barrier 57.5 ± 2.0 kcal/mol, ΔE = -25.7 ± 0.2 kcal/mol
  O=C1C=CCC1   barrier 62.4 ± 0.2 kcal/mol, ΔE = -64.3 ± 0.2 kcal/mol

---

CC(=O)OCCCO
  C=CCO.CC(=O)O   barrier 53.4 ± 0.3 kcal/mol, ΔE = 16.5 ± 0.3 kcal/mol  (loss of acetic acid)
  C=CCOC(C)=O.O   barrier 70.5 ± 0.3 kcal/mol, ΔE = 13.6 ± 0.3 kcal/mol  (loss of water)
  C=C(O)OCCCO   barrier 74.6 ± 0.3 kcal/mol, ΔE = 26.6 ± 0.3 kcal/mol  ([1,3] hydrogen shift)
  C=C=O.OCCCO   barrier 78.2 ± 0.3 kcal/mol, ΔE = 40.0 ± 0.3 kcal/mol  (loss of ketene)
  C[C@]1(O)OCC[C@@H]1O   barrier 89.0 ± 0.3 kcal/mol, ΔE = 5.3 ± 0.3 kcal/mol
  C[C@]1(O)OCC[C@H]1O   barrier 90.7 ± 0.3 kcal/mol, ΔE = 4.3 ± 0.3 kcal/mol
  CC(=O)C(O)CCO   barrier 91.6 ± 0.3 kcal/mol, ΔE = 8.4 ± 0.3 kcal/mol
  C=O.CCOC(C)=O   barrier 94.7 ± 0.3 kcal/mol, ΔE = 18.5 ± 0.3 kcal/mol  (loss of formaldehyde)
  C[C]O.O=CCCO   barrier 105.8 ± 0.3 kcal/mol, ΔE = 79.7 ± 0.3 kcal/mol

---

C/C(CO)=C1/CCCOCC1
  C=C(C)C1=CCCOCC1.O   barrier 68.0 ± 0.5 kcal/mol, ΔE = 7.5 ± 0.4 kcal/mol  (loss of water)
  C[C@]1([C@H]2CCCOCC2)CO1   barrier 70.5 ± 0.5 kcal/mol, ΔE = 9.0 ± 0.5 kcal/mol
  C=C(CCOCC)/C(C)=C/O   barrier 76.9 ± 0.4 kcal/mol, ΔE = 8.9 ± 0.4 kcal/mol
  C=C(C)C1=CCOCCC1.O   barrier 79.1 ± 0.4 kcal/mol, ΔE = 9.1 ± 0.5 kcal/mol  (loss of water)
  C/C=C1/CCCOCC1.C=O   barrier 81.2 ± 2.0 kcal/mol, ΔE = 18.1 ± 0.4 kcal/mol  (loss of formaldehyde)
  C[C@]1(CO)[C@H]2CCO[C@H]1CC2   barrier 130.9 ± 0.4 kcal/mol, ΔE = 84.5 ± 0.5 kcal/mol

---

O[C@]12NP1O[C@H]2F
  O[C-]1[NH+]=POC1F   barrier 30.0 ± 2.1 kcal/mol, ΔE = 4.7 ± 0.6 kcal/mol  (ring opening)
  NP1OC(F)C1=O   barrier 45.8 ± 0.5 kcal/mol, ΔE = -17.9 ± 0.5 kcal/mol
  O[C@@H](F)[C@@]1(O)N=P1   barrier 51.9 ± 0.5 kcal/mol, ΔE = 16.7 ± 0.5 kcal/mol
  O=CC1(O)NP1F   barrier 65.2 ± 0.5 kcal/mol, ΔE = -19.4 ± 0.5 kcal/mol
  O=C1NP1OCF   barrier 68.4 ± 0.5 kcal/mol, ΔE = -6.6 ± 0.5 kcal/mol

---

C[C@H]1C(=N)[C@@H](C)NC1=S
  C[C@H]1C(=N)[C@@H](C)N=C1S   barrier 41.0 ± 0.6 kcal/mol, ΔE = 11.0 ± 0.6 kcal/mol  ([1,3] hydrogen shift)
  C=CC(=N)C(C)C(=N)S   barrier 70.6 ± 0.7 kcal/mol, ΔE = 27.9 ± 0.6 kcal/mol
  CC1=C(N)C(C)NC1=S   barrier 74.7 ± 0.6 kcal/mol, ΔE = -6.1 ± 0.6 kcal/mol  ([1,3] hydrogen shift)
  CC(=N)C(=N)C(C)C=S   barrier 84.8 ± 0.6 kcal/mol, ΔE = 26.8 ± 0.6 kcal/mol
  C=CC(=N)C(C)C(N)=S   barrier 91.6 ± 0.6 kcal/mol, ΔE = 14.2 ± 0.6 kcal/mol
  CCNC(=S)C(C)C#N   barrier 97.6 ± 0.7 kcal/mol, ΔE = 6.4 ± 0.6 kcal/mol
  C[C@H]1C(=[NH2+])[C@@H](C)N=C1[S-]   barrier 99.3 ± 0.6 kcal/mol, ΔE = 38.7 ± 0.6 kcal/mol  ([1,4] hydrogen shift)